Calculated barriers (electronic energies, gas phase; relative to separate molecules; ±3 kJ/mol)

reaction, barrier (kJ/mol)
C=C(N)N.NSC1C=N1 -> N=C(N)C[C@@H]1N[C@H]1SN | 60
C=C(N)N.NSC1C=N1 -> NSC1=CN1CC(N)N | 209